Isomers, calculated energies in eV (electronic energies, gas phase; best shapes found)

C/C=C1\[C]OCCC1N < C[C@H]1C2=C1[C@H](N)CCO2 < CC1C=C1OCCC=N
0.00, 0.13 ± 0.03, 0.32 ± 0.03

CC1(C)CSC(=O)C1 < CC1(C)COC(=S)C1 < CC1(CS)CC(=O)C1 < CC(C)(C=C=O)CS < CC(C)(C=S)CC=O
0.00, 0.65 ± 0.02, 1.29 ± 0.02, 1.36 ± 0.02, 1.38 ± 0.02

CC1CCNNS1 < CC1CCNS1=N < C=NNSC(C)C < C/C=C/CN[NH2+][S-] < CC([S-])CC[NH+]=N
0.00, 0.24 ± 0.02, 0.54 ± 0.02, 1.24 ± 0.02, 1.40 ± 0.02

CC(=O)N/C=C/C(=O)O < C/C(O)=N\C=C\C(=O)O < C=C(O)N/C=C/C(=O)O
0.00, 0.52 ± 0.03, 1.08 ± 0.03

COCN(C)CBS < COC/[N+](C)=C\[BH2-]S < COC[NH+](C)C1[BH2-]S1
0.00, 0.68 ± 0.02, 1.01 ± 0.03

C[Si@@H](O)[C@H]1CC[C@@H](O)O1 < CCC(O)OC(=O)[SiH2]C < C[SiH2][C@]1(O)CC[C@@H](O)O1 < C[SiH2]C(=O)CCC(O)O < C[SiH2]C(O)(O)CCC=O < C[SiH2]C(O)(O)C/C=C\O < C/[SiH]=C(\O)CCC(O)O
0.00, 1.26 ± 0.03, 1.61 ± 0.03, 1.82 ± 0.03, 1.87 ± 0.03, 2.22 ± 0.03, 3.06 ± 0.03

C=CC(=C)C(C)=C(C)C < C=C(C)C(C)=C1CCC1 < C/C(=C1/C=CC1)C(C)C < CC(C)=C(C)[C@@]12C[C@@H]1C2
0.00, 0.29 ± 0.02, 0.43 ± 0.02, 1.10 ± 0.02

C=C(OC)[SiH]1NCS1 < C=[NH+][SiH]([S-])C(=C)OC < C=C(OC)/[SiH]=[NH+]/C[S-] < C=C(OC)/[SiH]=[NH+]\C[S-]
0.00, 0.25 ± 0.02, 2.83 ± 0.09, 2.92 ± 0.09

CC1=CCC2=NC=CC12 < C#CNC1=CCC(C)=C1 ≈ C#CNC1=CC(C)=CC1 < C#CN[C@H]1C=C2C[C@@H]2C1
0.00, 1.31 ± 0.03, 1.31 ± 0.03, 3.66 ± 0.03

NC(=O)CS(=O)(=O)O < N/C(O)=C/S(=O)(=O)O ≈ N=C(O)CS(=O)(=O)O < N/C(O)=C\S(=O)(=O)O < [NH3+]/C([O-])=C\S(=O)(=O)O < NC(=O)C=S(=O)(O)O < O=C1CS(=O)(O)(O)N1
0.00, 0.67 ± 0.02, 0.67 ± 0.02, 0.81 ± 0.02, 1.44 ± 0.02, 2.01 ± 0.02, 2.47 ± 0.02